Isomers by computed energy, kcal/mol (electronic energies, gas phase; best shapes found; from a machine-learned potential, ±0.5 kcal/mol)

CC1COCC1=S  0.0
C/C=C/C(=S)CO  3.5
CCC1OCC1=S  18.4
CC[C@H]1O[C@@H]2S[C@H]12  22.5
CC[C@H]1S[C@]12CO2  27.3

C=C(N=P)ONC(=S)N=C=S  0.0
C=C1ON=C(N=C=S)SN1P  0.7
C=C1ON2PN1S/C2=N/C=S  11.7